[1,3] shift of a group: 7 computed examples (gas phase, electronic energies; closed-shell steps only)

(barrier, reaction energy; kcal/mol)
CC1NC=C1OC#CN=S>>CC1NC=C1OC(=S)C#N  39.2 ± 2.1  -74.5 ± 2.1
CN(C)C(=S)CF>>C/N=C(\CF)SC  67.8 ± 0.5  6.5 ± 0.5
CC(Cl)C#CCCl>>C=C=C(Cl)C(C)Cl  57.7 ± 0.5  -1.9 ± 0.5
C[C@@H]1C=CC[Si@](C)(Cl)C1>>C=C[C@H]1[C@@H](C)C[Si@@]1(C)Cl  55.3 ± 0.6  21.8 ± 0.6
NC1=CC(O)CS1>>NC1(O)C=CCS1  56.9 ± 0.5  1.1 ± 0.5
N[C@@]12C[C@@H]1C=N2>>NC12C=CN1C2  30.4 ± 0.5  7.5 ± 0.4
O=N[C@@H]1[SiH2]C(=S)[C@H]1O>>OC1C=NO[SiH2]C1=S  25.5 ± 0.6  -50.3 ± 0.6